Isomers by computed energy, kJ/mol (electronic energies, gas phase; best shapes found)

C/N=C(/CN)OS < C[NH+]([S-])C1(O)CN1 < CNC1(OS)CN1
0, 56 ± 2, 66 ± 2

---

C=C1COCC1OCO < C=C(CO)C1COCO1 < C=C(CO)C(=C)OCO < OCOC1=C(CO)CC1
0, 3 ± 2, 13 ± 2, 49 ± 2

---

CO[C@H]1C[C@H]2C=CC=CC2=N1 < COC1CN1c1ccccc1 < CO/C=C/N=C1/C=CC=CC1 < CO/C=C\N=C1\C=CC=CC1
0, 31 ± 3, 74 ± 3, 80 ± 3

---

CC(=O)N1CC1c1ccc(F)cc1 < O=CCN1CC1c1ccc(F)cc1 < Fc1ccc([C@H]2CN2[C@@H]2CO2)cc1 < FC1=CC/C(=C/C/N=C2\CO2)C=C1
0, 78 ± 4, 146 ± 4, 246 ± 4

---

NC(=O)[C@]1(C=C=S)P[C@H]1Cl < NC(=O)C(=C=C=S)C=[PH2]Cl < NC(=O)C(=C=C=S)C(P)Cl < N=C(O)C(=C=C=S)C(P)Cl < N=C([O-])/C(=C/C#[S+])C(P)Cl
0, 11 ± 3, 50 ± 3, 108 ± 3, 208 ± 3

---

CCC(C)N=C=O < C[C@H]1N=CO[C@H]1C < C=CC(C)NC=O < C/C=C(C)/N=C\O < C=CC(C)/N=C\O < C[C@H]1[C@@H](C)N1C=O
0, 47 ± 2, 54 ± 2, 87 ± 2, 114 ± 2, 115 ± 2